Loss of methanethiol, calculated (gas phase, no zero-point energy; products apart; closed-shell steps only; machine-learned potential)

(reaction energy, barrier; kcal/mol)
CS[C@H](S)[Si@@]1(O)C[C@@H](C)PS1>>CS.C[C@@H]1C[Si@](O)(C=S)SP1  27 ± 1  43 ± 1
CCC(O)(SC)C(C)C>>CCC(=O)C(C)C.CS  9 ± 1  47 ± 1
CSC(=O)NC(C)CN>>CC(CN)N=C=O.CS  22 ± 1  54 ± 1
CSC(=N)C(C)(Br)CCCl>>CC(Br)(C#N)CCCl.CS  14 ± 1  66 ± 1
CC[C@H](SC)[C@@H](C)OC>>CC/C=C(/C)OC.CS  20 ± 1  72 ± 2
CCSCC(=O)SC>>CS.O=C1CCSC1  13 ± 1  75 ± 1